Computed reactions, easiest found (gas phase, electronic energies; relative to separate molecules; ±2 kcal/mol)

product, barrier, reaction energy (kcal/mol)

CSN(C)N.S=C=C1OCO1
CSN(N)CC1(C=S)OCO1	24	-40